Computed reactions, easiest found (electronic energies, gas phase; reactants and products apart; ±3 kJ/mol)

reaction, barrier, reaction energy (kJ/mol)
CC(=N)C(=O)O.CNC>>CC(=N)C(O)(O)N(C)C  128  -2
CC(=N)C(=O)O.CNC>>CC(=N)N(C)C.O[C]O  191  160
CC(=N)C(=O)O.CNC>>C.CNCC(=N)C(=O)O  436  -11